Calculated relative energies of isomers, kcal/mol (gas phase, electronic energies; best shapes found; ±0.4 kcal/mol)

C=C1C(=O)CCCC1(C)O  0.0
C=C1C(O)=CCCC1(C)O  6.6
C=C1[C@@](C)(O)C[C@@H]2C[C@]12O  25.6
C[C@]12O[C@@]1(C)C[C@@H]1C[C@@]12O  27.0
C=C[C@@](C)(O)C[C@@H]1CC1=O  45.2

---

C=C(CF)C(C)=N  0.0
C=C(N)C(=C)CF  3.0
NC1=C(CF)CC1  9.4
CC1(CF)CC1=N  20.6